Partners for C1=C(C2CC2)C1: lowest calculated barriers found (gas phase, electronic energies; relative to separate molecules; from a machine-learned potential, ±0.5 kcal/mol)

| partner | products | barrier (kcal/mol) | reaction energy (kcal/mol) |
|---|---|---|---|
| borane | B/C=C(\C)C1CC1 | 8 | -71 |
| nitrone | CN1C[C@@H]2C[C@]2(C2CC2)O1 | 9 | -54 |
| hydrogen cyanide | N=CC1C=C1C1CC1 | 28 | -13 |
| water | OC1(C2CC2)CC1 | 46 | -35 |